Isomers by computed energy, kJ/mol (gas phase, no zero-point energy; best shapes found; machine-learned potential, ±3 kJ/mol)

CBOC(F)CCC(C)=O < C[BH2-]/[O+]=C(/F)CCC(C)=O < C[BH2-]/[O+]=C(/F)C/C=C(/C)O
0, 156, 192

CC(C)C(=O)NSN < CC(C)/C(O)=N\SN < CC(C)C(=N)OSN
0, 47, 65

O=C([O-])CCF < [O-]/C(O)=C\CF < [O-]/C(O)=C/CF < [O-][C@]1(O)C[C@H]1F
0, 77, 80, 244

CCC(=O)[C@H](C)[C@H](O)CBr < CC/C(O)=C(/C)C(O)CBr < CC[C@H](O)[C@@]1(C)O[C@H]1CBr
0, 56, 105

C/C=C(CC)\C(C)=N\N < CC=C=C(C)N(N)CC < C=C(/[C-]=C\C)[NH+](N)CC
0, 115, 335

C=C1O[C@@H]2N[C@@H](NC)C[C@H]1N2 < C#C[C@H](N)C[C@H](NC)NC=O < C=C1[C@H]2C[C@]1(NC)N[C@@H](O)N2 < C#C[C@H]1C[C@H](NC)N[C@@H](O)N1 < C#C[C@H](N)C[C@@H](/N=C/O)NC < C#C[C@@H](C/C=N/C)N[C@@H](N)O < C#C[C@@H](C/C=N\C)N[C@@H](N)O
0, 72, 100, 109, 122, 145, 155